Computed reactions and their energies (gas phase, no zero-point energy; relative to separate molecules; from a machine-learned potential, ±0.7 kcal/mol)

C=C/C=C\OC.N=CCC(F)F
  C=CCC(N/C=C/C(F)F)OC   energy change -16.3 kcal/mol  (addition)

---

C=CC(=C)OC.N=CCF
  COC1=CCNC(CF)C1   energy change -34.6 kcal/mol  ([4+2] cycloaddition)
  C=CC(C)(N/C=C/F)OC   energy change -10.1 kcal/mol  (addition)
  C=C(CCN/C=C\F)OC   energy change -15.3 kcal/mol  (addition)
  C=C(CC/N=C\CF)OC   energy change -15.1 kcal/mol  (addition)
  CO/C(C)=C/CC(F)C=N   energy change -25.6 kcal/mol  (addition)
  C=CC(C)(/N=C\CF)OC   energy change -13.7 kcal/mol  (addition)

---

C=CC(=C)OC.CC(=N)[SiH3]
  COC1=CCNC(C)([SiH3])C1   energy change -30.3 kcal/mol  ([4+2] cycloaddition)
  COC1=CCC(C)([SiH3])NC1   energy change -29.9 kcal/mol  ([4+2] cycloaddition)
  CO/C(C)=C/C[SiH2]C(C)=N   energy change -30.8 kcal/mol  (addition)
  C=C([SiH3])NCCC(=C)OC   energy change -16.4 kcal/mol  (addition)
  C=CC(C)(NC(C)=[SiH2])OC   energy change 2.9 kcal/mol  (addition)
  C/C=C(/C[SiH2]C(C)=N)OC   energy change -28.4 kcal/mol  (addition)
  CO/C(C)=C\C[SiH2]C(C)=N   energy change -28.9 kcal/mol  (addition)
  C=C(OC)C(C)[SiH2]C(C)=N   energy change -29.9 kcal/mol  (addition)

---

C=CC(=C)OC.N=CCCN
  COC1=CCNC(CCN)C1   energy change -30.5 kcal/mol  ([4+2] cycloaddition)
  C/C=C(\CC(C=N)CN)OC   energy change -20.5 kcal/mol  (addition)
  C=CC(C)(NCCC=N)OC   energy change -13.6 kcal/mol  (addition)

---

C=CC(=C)OC.CC(=N)CC#N
  C=CC(C)(N=C=CC(C)=N)OC   energy change 6.2 kcal/mol  (addition)

---

C=CC(=C)OC.CCC(C)=N
  CCC1(C)CC(OC)=CCN1   energy change -28.6 kcal/mol  ([4+2] cycloaddition)
  C=C(CC)NC(C)C(=C)OC   energy change -13.4 kcal/mol  (addition)